Loss of hydrogen fluoride, calculated barrier and reaction energy (electronic energies, gas phase; products apart; closed-shell steps only; machine-learned potential)

(barrier, reaction energy; kJ/mol)
C[C@@H]1CC(=C=O)[C@@H]1OF | CC1CC(=C=O)C1=O.F | 157 ± 9 | -353 ± 3
FOC1CCO1 | F.O=C1CCO1 | 165 ± 9 | -385 ± 2
C=C[C@@H](F)N1C(=C)[C@@H]1C | C=C/C=[N+]1/C(=C)[C-]1C.F | 204 ± 3 | 178 ± 3
CC1=CC(C)(F)CC1 | C=C1C=C(C)CC1.F | 211 ± 2 | 59 ± 2
CC[C@@](F)(S)O[C@H](C)OC | C/C=C(/S)OC(C)OC.F | 211 ± 3 | 79 ± 3
CC1=CC(C)(F)CC1 | CC1=CCC(C)=C1.F | 214 ± 2 | 53 ± 2
C/C=C1\C=CC1(F)P | C/C=C1\C=CC1=P.F | 216 ± 2 | 28 ± 2
N#C[C@@]1(N)CC(F)=C[C@]1(F)S | F.N#CC1(N)C=C(F)C=C1S | 219 ± 3 | 49 ± 3
CCC(=C=NC)C(C)F | C=CC(=C=NC)CC.F | 221 ± 3 | 52 ± 3
C/C(=C\Cl)[C@@H](F)[C@@H](O)CO | C/C(=C\Cl)C(C=O)CO.F | 230 ± 3 | 28 ± 3
C[C@]1(F)[C@H](Br)CC[C@@H]1Cl | C=C1[C@H](Br)CC[C@@H]1Cl.F | 238 ± 3 | 67 ± 3
F[C@@]12CCC[C@@H]1CC2 | C1=C2CCC2CC1.F | 281 ± 2 | 120 ± 2
C=NCC=C=CF | C#C/C=C/N=C.F | 284 ± 2 | 9 ± 2
CCC1(C)CCC1(F)F | CCC1(C)CC=C1F.F | 292 ± 3 | 110 ± 3
F[C@@]12CCC[C@@H]1CC2 | C1CC2=C(C1)CC2.F | 298 ± 2 | 130 ± 3